Isomers by computed energy, kcal/mol (gas phase, no zero-point energy; best shapes found; machine-learned potential)

| isomer | energy |
|---|---|
| C=C=NC(=C=S)CN | 0.0 |
| NCCC#[N+]C#C[S-] | 14.2 ± 0.8 |
| C=C=NC#CSCN | 14.8 ± 0.6 |
| C#CN=C=CSCN | 20.6 ± 0.6 |
| C=C1N=C=[C-]SC[NH2+]1 | 41.9 ± 0.6 |
| NCSC1=[C-][N+]#CC1 | 57.7 ± 0.6 |

| isomer | energy |
|---|---|
| COC(O)(O)C#N | 0.0 |
| COC(=O)/C=N/O | 22.5 ± 0.5 |
| CO/C(O)=C\N=O | 52.5 ± 0.5 |
| COC(O)=C=NO | 67.9 ± 0.5 |

| isomer | energy |
|---|---|
| C[C@]1([SiH3])N=C(N)[C@@H](CN)O1 | 0.0 |
| C[C@]1([SiH3])NCC(=O)[C@@H](N)N1 | 10.4 ± 0.7 |
| C/C([SiH3])=N\C(N)C(=O)CN | 17.9 ± 0.7 |
| C[C@]12O[C@H](CN)[C@@H](N)N1[SiH2]2 | 20.6 ± 0.8 |
| C/C([SiH3])=N\C(N)/C(O)=C\N | 27.6 ± 0.7 |

| isomer | energy |
|---|---|
| C=C/C(=C/C)OCF | 0.0 |
| CC1CC=C1OCF | 5.6 ± 0.6 |
| C=C[C-](CC)/[O+]=C\F | 46.7 ± 2.1 |